Retro-[2+2] cycloaddition: 12 computed examples (electronic energies, gas phase; products apart; closed-shell steps only; machine-learned potential)

(reaction energy, barrier; eV)
C#CC1([SiH3])CCC1=O | C#CC(=C)[SiH3].C=C=O | +1.04 ± 0.02 | 2.41 ± 0.02
C=C1NOC2(C)CCN12 | C=C.C=C1N=C(C)ON1 | +0.04 ± 0.03 | 2.62 ± 0.03
CCOC1(C)NC(=O)N1 | CCOC(C)=N.N=C=O | +0.14 ± 0.03 | 1.30 ± 0.03
C/C=C1\COC1(C)CCl | C=O.CC=C=C(C)CCl | +1.06 ± 0.03 | 2.85 ± 0.09
C=C=CC1OCS1 | C=C=CC=O.C=S | +0.24 ± 0.02 | 1.30 ± 0.02
C[C@@H]1[C@@H](Br)C(=O)N1C | C/C=C/Br.CN=C=O | +0.69 ± 0.02 | 2.44 ± 0.02
ClC1=C(Br)OC1 | C=O.ClC#CBr | +1.34 ± 0.02 | 3.01 ± 0.02
CO[C@@]1(F)O[C@@H](C)[C@H]1C | C/C=C\C.COC(=O)F | -0.06 ± 0.03 | 2.37 ± 0.03
O[C]CC1CCC1 | C=C.C=CC[C]O | +0.87 ± 0.01 | 2.85 ± 0.09
CC(C)C1(S)CCS1 | C=C(S)C(C)C.C=S | +1.33 ± 0.02 | 2.16 ± 0.09
CSC[N+]1(N)[BH2-]CC1O | BN(N)CSC.C=CO | +0.43 ± 0.03 | 1.34 ± 0.03
CC(C)(N=C=C=O)C1CCO1 | C=CC(C)(C)N=C=C=O.C=O | +0.62 ± 0.03 | 3.05 ± 0.03